Calculated reactions, lowest barriers found (gas phase, electronic energies; reactants and products apart; closed-shell steps only; from a machine-learned potential)

Start: C[SiH2]C(C)Cl.FC1=C2CP12
  C[SiH2][C@](C)(Cl)[C@H]1CP=C1F   barrier 8.6 ± 2.1 kcal/mol, ΔE -70.2 ± 0.7 kcal/mol
  C[SiH2][C@](C)(Cl)[C@@H]1CP=C1F   barrier 22.8 ± 0.7 kcal/mol, ΔE -70.5 ± 0.7 kcal/mol
  C[SiH2][C@H](Cl)C[C@H]1CP=C1F   barrier 27.4 ± 0.7 kcal/mol, ΔE -69.2 ± 0.7 kcal/mol
Start: CC[C@H](S)CC(=O)[C@@H](C)O
  CC[C@H](S)C[C@@]1(O)O[C@@H]1C   barrier 55.7 ± 0.7 kcal/mol, ΔE 17.4 ± 0.7 kcal/mol
  CC[C@H](S)/C=C(\O)[C@@H](C)O   barrier 76.0 ± 0.7 kcal/mol, ΔE 10.2 ± 0.7 kcal/mol
  CC.CC(O)C(=O)CC=S   barrier 83.5 ± 0.7 kcal/mol, ΔE 23.8 ± 0.7 kcal/mol
  CC(=O)C(C)O.CCC=S   barrier 86.4 ± 2.1 kcal/mol, ΔE 21.2 ± 0.7 kcal/mol
  CCC[C@@H](S)C(=O)[C@@H](C)O   barrier 88.1 ± 0.7 kcal/mol, ΔE 3.0 ± 0.7 kcal/mol
  CC(O)C=O.CCC1CS1   barrier 91.2 ± 2.1 kcal/mol, ΔE 26.1 ± 0.7 kcal/mol
  CC[C@@H](C)SC(=O)[C@@H](C)O   barrier 92.5 ± 0.7 kcal/mol, ΔE -6.8 ± 0.7 kcal/mol
  CC[C@H]1C[C@@H]([C@@H](C)O)OS1   barrier 98.0 ± 2.1 kcal/mol, ΔE 12.7 ± 0.7 kcal/mol